Calculated relative energies of isomers, kJ/mol (gas phase, electronic energies; best shapes found; ±2 kJ/mol)

CC1OCC(=O)S1  0
C[C@H]1O[C@H]2O[C@H]2S1  116
C[C@H]1O[C@@H](C=O)S1  121
C/C=[S+]\[CH-]OC=O  215